Calculated reactions (gas phase, electronic energies; closed-shell steps only; ±0.8 kcal/mol)

CCOC#CC(=[CH2:1])[CH:2](F)[O:3][NH2:4]>>CCOC#C/C([CH2:1][NH2+:4][O-:3])=[CH:2]\F
broken C2–O3; formed C1–N4
reaction energy 22.9 kcal/mol, Ea = 42.8 kcal/mol

C[CH2:3]O[C:2]#CC(C(F)ON)=[CH2:1]>>C[C@@H:3]1O[C:2]1=C=C([C@H](F)ON)[CH3:1]
broken C3–H4; formed C1–H4, C2–C3
reaction energy 2.2 kcal/mol, Ea = 76.5 kcal/mol

C/N=N\C(/C(Cl)=C\[SH:2])=[C:1]=C=N>>C/N=N\C(=C(/Cl)C=[S:2])[CH:1]=C=N
broken S2–H3; formed C1–H3
reaction energy -16.2 kcal/mol, Ea = 4.5 kcal/mol

C/[N:1]=[N:2]\C(=C=C=N)/C(Cl)=C\[SH:3]>>C[N:1]1[NH:2]C(=C=C=N)C(Cl)=C[S:3]1
broken S3–H4; formed N1–S3, N2–H4
reaction energy -15.5 kcal/mol, Ea = 21.6 kcal/mol